Loss of ethane, calculated barrier and reaction energy (gas phase, electronic energies; products apart; closed-shell steps only)

(barrier, reaction energy; kJ/mol)
CC[C@H](N)[Si@](O)(P)CN>>CC.N=C[Si](O)(P)CN  442 ± 3  +92 ± 3
CCCCC=O>>C=CC=O.CC  405 ± 1  +90 ± 1
CC[C@H](O)C#C[C@H](C)OPO>>CC.CC(C#CC=O)OPO  401 ± 3  +70 ± 3
CCC(C=O)c1ccccc1>>CC.O=C=Cc1ccccc1  317 ± 2  +85 ± 2
CCC(C=O)C(C)C>>CC.CC(C)C=C=O  350 ± 1  +89 ± 1
CCS/C=C(/C)PC>>C/P=C(/C)C=S.CC  268 ± 2  +69 ± 2